Loss of isocyanic acid, calculated barrier and reaction energy (gas phase, no zero-point energy; products apart; closed-shell steps only; ±3 kJ/mol)

(barrier, reaction energy; kJ/mol)
- CC(C=O)(CP)OC=N → C/C(=C/O)CP.N=C=O: 263, -6
- NC(=O)OC(=O)CO → N=C=O.O=C(O)CO: 86, 40
- C/C(S)=C/SC(N)=O → C/C(S)=C/S.N=C=O: 222, 76
- CC(Cl)(Cl)OC#N → C=C(Cl)Cl.N=C=O: 154, -30
- C/C(CO)=C(/C)CC(N)=O → CC(C)=C(C)CO.N=C=O: 359, 69
- C=C(NO)C(=N)OC#N → C=C(C#N)NO.N=C=O: 91, -69